Loss of nitrogen: 4 computed examples (gas phase, no zero-point energy; products apart; from a machine-learned potential, ±0.6 kcal/mol)

reaction energy in kcal/mol
C=CC(=C)C(C)(CC)N=N>>C=C/C(C)=C(/C)CC.N#N  -57.4
N=NC1=NC(=O)[C@H]2C[C@@H]12>>N#N.O=C1N[C][C@@H]2C[C@H]12  -23.8
CS/N=N\C1ON1C>>CSC1ON1C.N#N  -53.4
N=NC(O)C(N)(S)S>>N#N.NC(S)(S)[CH-][OH2+]  23.4